Lowest calculated barriers found (electronic energies, gas phase; products apart)

reaction, barrier, reaction energy (kcal/mol)
NC(=O)C(=O)CC(=O)C1CCC1 -> N=C(O)C(=O)CC(=O)C1CCC1 | 52.9 ± 0.8 | 15.3 ± 0.8
NC(=O)C(=O)CC(=O)C1CCC1 -> NC(=O)C(=O)/C=C(/O)C1CCC1 | 57.6 ± 0.8 | 5.1 ± 0.8
NC(=O)C(=O)CC(=O)C1CCC1 -> O=C(CC1(O)NC1=O)C1CCC1 | 59.8 ± 0.8 | 41.2 ± 0.8
NC(=O)C(=O)CC(=O)C1CCC1 -> C=CC/C=C(\O)CC(=O)C(N)=O | 61.1 ± 2.2 | 4.8 ± 0.8
O=C(S)CC(=O)OC(F)(F)F -> O=C(CC(O)=S)OC(F)(F)F | 32.2 ± 0.8 | 1.7 ± 0.8
O=C(S)CC(=O)OC(F)(F)F -> C=C=O.O=C=S.OC(F)(F)F | 42.6 ± 0.8 | 17.7 ± 0.8
O=C(S)CC(=O)OC(F)(F)F -> O=C(F)CC(=O)S.O=C(F)F | 47.6 ± 0.8 | 8.2 ± 0.8
O=C(S)CC(=O)OC(F)(F)F -> O=C=CC(=O)OC(F)(F)F.S | 60.4 ± 0.8 | 22.8 ± 0.8
O=C(S)CC(=O)OC(F)(F)F -> CC(=O)OC(F)(F)F.O=C=S | 68.7 ± 0.8 | -12.1 ± 0.8